Loss of carbon monoxide, calculated (gas phase, electronic energies; products apart; closed-shell steps only)

barrier, reaction energy in eV
CP1C(=O)N2CC21 → CP1C2CN21.[C-]#[O+]: 2.43 ± 0.02, +0.60 ± 0.02
CCC(CC)C(=O)Br → CCC(Br)CC.[C-]#[O+]: 2.95 ± 0.02, +0.38 ± 0.02
C=NN[Si](C)(S)C=O → C=NN[SiH](C)S.[C-]#[O+]: 1.89 ± 0.02, -0.03 ± 0.02
CC/C(OC=O)=C1\CO1 → CC/C(O)=C1\CO1.[C-]#[O+]: 2.74 ± 0.02, +0.30 ± 0.02
CC1=C(C(=O)C=O)CC1 → CC1=C([C]O)CC1.[C-]#[O+]: 2.71 ± 0.02, +2.40 ± 0.02
O=C(F)SSF → FSSF.[C-]#[O+]: 2.85 ± 0.02, +0.71 ± 0.02
O=CC(=O)C1=CC1 → O[C]C1=CC1.[C-]#[O+]: 2.68 ± 0.01, +2.23 ± 0.01
O=C1OCNOC1=O → O=C1OCNO1.[C-]#[O+]: 2.28 ± 0.02, -0.11 ± 0.02
O=C[C@@H]1C(=S)OC[C@H]1Cl → SC1=CC(Cl)CO1.[C-]#[O+]: 1.77 ± 0.03, +0.47 ± 0.03
C=C(C#N)C(=O)C(=O)Cl → C=C(C#N)C(=O)Cl.[C-]#[O+]: 1.62 ± 0.03, -0.13 ± 0.03